Reactions found by calculation (electronic energies, gas phase; reactants and products apart; closed-shell steps only; machine-learned potential)

C[C@@]1([NH2:2])C=C(Br)[C@@H:1](C)C1=O>>CC1([NH3+:2])C=C(Br)[C:1](C)=C1[O-]
broken C1–H3; formed N2–H3
Ea = 48.6 ± 0.7 kcal/mol; reaction energy 28.6 ± 0.7 kcal/mol

C[C@H]1C(=O)[C@](C)([NH2:1])[CH:2]=[C:3]1Br>>C[C@H]1C(=O)[C@]2(C)[NH:1][C@@H:2]2[C@H:3]1Br
broken N1–H4; formed N1–C2, C3–H4
Ea = 82.0 ± 0.7 kcal/mol; reaction energy 9.1 ± 0.7 kcal/mol

C[C@H]1C(=O)[C@:1](C)([NH2:2])[CH:3]=C1Br>>CC(C(=O)[C:1](C)=[NH:2])C(Br)=[CH2:3]
broken C1–C3, N2–H4; formed C3–H4
Ea = 82.4 ± 0.7 kcal/mol; reaction energy 14.7 ± 0.7 kcal/mol

C[C@@]1(N)C=C(Br)[C@@H:2]([CH3:1])[C:3]1=O>>CC(N)(/C=C(/Br)[CH:2]=[CH2:1])[CH:3]=O
broken C1–H4, C2–C3; formed C3–H4
Ea = 86.1 ± 0.7 kcal/mol; reaction energy 25.9 ± 0.7 kcal/mol

* * *

CC1=[C:1]([OH:2])[N:3]1C.SSC/C=[N:5]\[OH:4]>>CC(=[C:1]=[O:2])[NH:3]C.SSC/C=[NH+:5]\[O-:4]
broken C1–N3, O2–H6, O4–H7; formed N3–H7, H6–N5
Ea = -11.7 ± 0.8 kcal/mol; reaction energy -38.2 ± 0.8 kcal/mol

* * *

C(/[OH:1])=[C:2]1/CO1.CSCCSC>>C(=[O:1])[CH:2]1CO1.CSCCSC
broken O1–H3; formed C2–H3
Ea = 44.0 ± 0.8 kcal/mol; reaction energy -21.0 ± 0.8 kcal/mol

C(/[OH:3])=[C:4]1/CO1.CSC[CH2:2][S:1]C>>CSC[CH2:2][C:4]1(C=[O:3])CO1.C[SH:1]
broken S1–C2, O3–H5; formed S1–H5, C2–C4
Ea = 62.8 ± 0.8 kcal/mol; reaction energy -26.5 ± 0.8 kcal/mol

C(=C1/C[O:4]1)/[OH:3].CSC[CH2:2][S:1]C>>CSC[CH2:2][O+:4]1C/C1=C\[O-:3].C[SH:1]
broken S1–C2, O3–H5; formed S1–H5, C2–O4
Ea = 78.1 ± 0.9 kcal/mol; reaction energy 44.4 ± 0.8 kcal/mol

* * *

C[C@H](C[C@](C)(O)C=N)[N:1]([CH3:2])[OH:3]>>C[C@H](C[C@](C)(O)C=N)[N:1]=[CH2:2].[OH2:3]
broken N1–O3, C2–H4; formed O3–H4
Ea = 59.5 ± 0.8 kcal/mol; reaction energy -21.7 ± 0.8 kcal/mol

C[C@@](O)(C=N)C[C@@H:1](C)[N:2](C)[OH:3]>>CC(O)(C=N)C/[C:1](C)=[N:2]/C.[OH2:3]
broken C1–H4, N2–O3; formed O3–H4
Ea = 60.2 ± 0.8 kcal/mol; reaction energy -26.9 ± 0.8 kcal/mol

C[C@H](C[C@:1](C=N)([CH3:2])[OH:3])N(C)O>>CC(C[C:1](C=N)=[CH2:2])N(C)O.[OH2:3]
broken C1–O3, C2–H4; formed O3–H4
Ea = 73.6 ± 0.8 kcal/mol; reaction energy 17.0 ± 0.8 kcal/mol

C[C@@H](N(C)O)[CH2:1][C@@:2](C)(C=N)[OH:3]>>CC(N(C)O)/[CH:1]=[C:2](/C)C=N.[OH2:3]
broken C1–H4, C2–O3; formed O3–H4
Ea = 74.1 ± 0.8 kcal/mol; reaction energy 15.0 ± 0.8 kcal/mol

C[C@@H](N(C)O)[CH2:1][C@@:2](C)(C=N)[OH:3]>>CC(N(C)O)[CH3:1].C[C:2](C=N)=[O:3]
broken C1–C2, O3–H4; formed C1–H4
Ea = 98.8 ± 0.8 kcal/mol; reaction energy 15.2 ± 0.8 kcal/mol

C[C@H](C[C@:1](C=N)([CH3:2])[OH:3])N(C)O>>CC(C[C:1](C=N)=[O:3])N(C)O.[CH4:2]
broken C1–C2, O3–H4; formed C2–H4
Ea = 99.9 ± 0.8 kcal/mol; reaction energy 13.1 ± 0.8 kcal/mol

* * *

C/C(CF)=N\[OH:3].CO/[N:2]=[CH:1]/C>>CO[NH:2][CH:1](C)[O:3]/N=C(\C)CF
broken O3–H4; formed C1–O3, N2–H4
Ea = 51.9 ± 0.8 kcal/mol; reaction energy -6.6 ± 0.8 kcal/mol

C/[C:3](CF)=N\[OH:4].CO/[N:2]=[CH:1]/C>>CO[N:2]([CH2:1]C)[C:3](C)(CF)N=[O:4]
broken O4–H5; formed C1–H5, N2–C3
Ea = 55.6 ± 0.8 kcal/mol; reaction energy 12.5 ± 0.8 kcal/mol

* * *

C[C@@H]1[C@@H:1]([CH3:2])[CH:3]1C=[O:4]>>CC([CH:1]=[CH2:2])/[CH:3]=C\[OH:4]
broken C1–C3, C2–H5; formed O4–H5
Ea = 35.1 ± 0.3 kcal/mol; reaction energy 5.8 ± 0.3 kcal/mol

C[C@@H]1[C@@H:1](C)[CH:2]1C=[O:3]>>C[C@@H]1[C@@H:1](C)[O:3]C=[CH:2]1
broken C1–C2; formed C1–O3
Ea = 48.2 ± 0.3 kcal/mol; reaction energy -6.6 ± 0.3 kcal/mol

C[C@@H]1[C@@H:1](C)[CH:2]1[CH:3]=O>>CC([CH2:1]C)[CH:2]=[C:3]=O
broken C1–C2, C3–H4; formed C1–H4
Ea = 57.0 ± 0.3 kcal/mol; reaction energy -3.2 ± 0.3 kcal/mol

C[C@@H]1[C@@H:1]([CH3:2])[CH:3]1C=[O:4]>>CC([CH:1]=[CH2:2])/[CH:3]=C/[OH:4]
broken C1–C3, C2–H5; formed O4–H5
Ea = 63.6 ± 0.3 kcal/mol; reaction energy 7.4 ± 0.3 kcal/mol

C[C@@H]1[C@@H](C)[CH:1]1C=[O:2]>>C[C@@H]1[C@@H](C)[C:1]1=C[OH:2]
broken C1–H3; formed O2–H3
Ea = 73.4 ± 0.3 kcal/mol; reaction energy 20.5 ± 0.3 kcal/mol

* * *

CN(C)[C:3](C)=[S:4].C[CH:1]([SiH3])C#[N:2]>>CN(C)[C:3](C)([N:2]=C=[C:1](C)[SiH3])[SH:4]
broken C1–H5; formed N2–C3, H5–S4
Ea = 36.9 ± 0.8 kcal/mol; reaction energy 19.8 ± 0.8 kcal/mol

CN(C)[C:3](C)=[S:4].C[CH:1]([SiH3])C#[N:2]>>CN(C)[CH:3](C)[S:4][N:2]=C=[C:1](C)[SiH3]
broken C1–H5; formed N2–S4, H5–C3
Ea = 56.5 ± 0.8 kcal/mol; reaction energy 26.2 ± 0.8 kcal/mol

* * *

CC(C)[C@@]1([NH2:1])O[C@@H]1[C@H:2]([OH:3])[Cl:4]>>CC(C)[C@@]1([NH2:1])O[C@@H]1[CH:2]=[O:3].[ClH:4]
broken N1–H5, C2–Cl4, O3–H6; formed N1–H6, Cl4–H5
Ea = 16.6 ± 0.7 kcal/mol; reaction energy 15.9 ± 0.7 kcal/mol

CC(C)[C@@:1]1(N)[O:2][C@@H:3]1[C@H](O)Cl>>CC(C)[C@@H:1](N)[C:3]([C@H](O)Cl)=[O:2]
broken C1–O2, C3–H4; formed C1–H4
Ea = 30.0 ± 0.7 kcal/mol; reaction energy -15.4 ± 0.7 kcal/mol

C[CH:1](C)[C@:2]1(N)[C@@H]([C@H](O)Cl)[O:3]1>>C[C:1](C)=[C:2](N)[C@@H]([C@H](O)Cl)[OH:3]
broken C1–H4, C2–O3; formed O3–H4
Ea = 35.3 ± 0.7 kcal/mol; reaction energy -8.6 ± 0.7 kcal/mol

CC(C)[C@@:1]1(N)[O:2][C@@H:3]1[C@H](O)Cl>>CC(C)/[C:1](N)=[C:3](/C(O)Cl)[OH:2]
broken C1–O2, C3–H4; formed O2–H4
Ea = 55.9 ± 0.8 kcal/mol; reaction energy -6.1 ± 0.7 kcal/mol

CC(C)[C@:1]1([NH2:2])[C@@H]([C@H](O)Cl)[O:3]1>>CC(C)[C:1]([C@@H]([C@H](O)Cl)[OH:3])=[NH:2]
broken C1–O3, N2–H4; formed O3–H4
Ea = 59.2 ± 0.7 kcal/mol; reaction energy -9.5 ± 0.7 kcal/mol